Isomers by computed energy, kJ/mol (gas phase, no zero-point energy; best shapes found; machine-learned potential, ±3 kJ/mol)

isomer,energy
CSNC(=S)NNC(C)=O,0
CSNC(=S)N/N=C(\C)O,44
CSNC(=N)SOC(C)=N,78
CS/[NH+]=C(\S)N/N=C(/C)[O-],96
CS/N=C(\[S-])[NH2+]NC(C)=O,100
C=C(O)NNC(=S)NSC,114

---

isomer,energy
CC1=CN=CCC1Br,0
CC1=CCC(Br)N=C1,5
C=C1C=NCCC1Br,11
C[C@H]1C=NC=C[C@H]1Br,12
C=C/N=C\C(C)=C\Br,111

---

isomer,energy
CC(C=O)(CO)/C(N)=N\O,0
CC(C=O)(CO)C(=N)NO,24
C[C@]1(CO)/C(=N\O)N[C@@H]1O,36
C[C@]1(CO)[C@H](O)[C@]1(N)N=O,147

---

isomer,energy
Cc1cc(Br)n[pH]1,0
C=C/C=C(/Br)N=P,127
C=C=C/C(Br)=N\P,182

---

isomer,energy
C/C(OBCN)=C(\O)S,0
CC1=[O+][BH-](CN)C1(O)S,66
CC12O[BH-](C[NH3+])C1(O)S2,115
C[C]O[BH-](C[NH3+])C(=O)S,169

---

isomer,energy
O=C(NCCCl)OCF,0
FCOC1(Cl)NCCO1,110
OCC/N=C(\Cl)OCF,142
OCC/N=C(/Cl)OCF,154